Lowest calculated barriers found (gas phase, electronic energies; relative to separate molecules; products apart, ions in contact; closed-shell steps only; ±0.7 kcal/mol)

reactant: COC([O-])(F)OCCO
product: COCCO.O=C([O-])F
reaction energy: -22 kcal/mol
barrier: 68 kcal/mol

reactant: COC([O-])(F)OCCO
product: C[O-].OC1(F)OCCO1
reaction energy: 45 kcal/mol
barrier: 84 kcal/mol

* * *

reactant: C=C(O)P(C)Cl.CNCC(=N)F
product: C=C(OC(=N)CNC)P(C)Cl.F
reaction energy: -2 kcal/mol
barrier: 45 kcal/mol

reactant: C=C(O)P(C)Cl.CNCC(=N)F
product: CNC/C(F)=N/CC(O)P(C)Cl
reaction energy: -13 kcal/mol
barrier: 58 kcal/mol

reactant: C=C(O)P(C)Cl.CNCC(=N)F
product: CN[C@@H](C[C@H](O)P(C)Cl)C(=N)F
reaction energy: -21 kcal/mol
barrier: 83 kcal/mol

* * *

reactant: O=C1OC(Cl)C2=CN2O1
product: O=C1O[C@@H](Cl)[C@@]2(C=N2)O1
reaction energy: -71 kcal/mol
barrier: 4 kcal/mol

reactant: O=C1OC(Cl)C2=CN2O1
product: Cl[C@@H]1O[C@@]12C=N2.O=C=O
reaction energy: -44 kcal/mol
barrier: 5 kcal/mol